Addition: 10 computed examples (gas phase, no zero-point energy; relative to separate molecules; closed-shell steps only; machine-learned potential)

barrier, reaction energy in kcal/mol
C=[N+](C)[O-].OCC1CO1 → CN(O)COCC1CO1: 24.5 ± 0.6, -13.9 ± 0.7
C=CC(=C)C.OCC1CO1 → C=C(C)[C@@H](C)OC[C@H]1CO1: 53.4 ± 0.4, -12.6 ± 0.4
C=C(CF)N=N.F[C@@H]1C(Cl)[C@H]1F → N/N=C(/CF)C[C@]1(F)[C@H](F)[C@H]1Cl: 37.4 ± 0.9, -34.8 ± 0.8
C=CC=C.FC(F)(F)C1CO1 → C/C=C\C[C@@H]1O[C@H]1C(F)(F)F: 54.9 ± 0.8, -25.2 ± 0.8
C1=CCC=C1.FC(F)C1CO1 → FC(F)[C@@H]1O[C@H]1[C@@H]1C=CCC1: 53.9 ± 0.8, -23.2 ± 0.8
C=[N+]=[N-].N#CC1CO1 → C=N[N-][N+]#CC1CO1: 51.2 ± 0.6, +34.0 ± 0.6
CC#CC1CO1.c1ccoc1 → CC(=C=C1CO1)C1CC=CO1: 39.7 ± 0.4, +2.1 ± 0.4
C=NC(C)C=S.CNN=C=O → CNN(C=O)C/N=C(\C)C=S: 51.1 ± 0.8, -27.0 ± 0.8
C=C/C=C/OC.FCC1CO1 → CO/C=C/[C@@H](C)[C@]1(CF)CO1: 60.3 ± 2.2, -24.1 ± 0.8
FC1C=NOC1.N=c1oosc(=N)oo1 → N=c1oo/c(=N/[C@@H]2NOC[C@@H]2F)oos1: 54.8 ± 1.1, -4.8 ± 1.1